[4+2] cycloaddition, calculated (electronic energies, gas phase; relative to separate molecules; ±0.8 kcal/mol)

(barrier, reaction energy; kcal/mol)
- C=C=C(C)C=C.S=C1OC1Br → C=C1S[C@@]2(CC=C1C)O[C@H]2Br: 14.9, -57.3
- C=C1CC1=N.S=CN1OP1 → C1SC(N2OP2)NC2=C1C2: 20.1, -20.2
- Brc1ccco1.C=C1[C@@H](N)[C@H]1O → N[C@H]1[C@@H](O)[C@@]12C[C@]1(Br)C=C[C@H]2O1: 20.8, -29.2
- C=CC(=O)S.FC(S)C(=S)Cl → F[C@@H](S)[C@]1(Cl)OC(S)=CCS1: 21.5, -13.2
- C#C[SiH2]C.C=Cc1cs[nH]oo1 → C[SiH2]C1=CCC=C2OONSC21: 24.3, -50.7
- N#CC1=C(S)C1.NCC1NC1=O → NC[C@@H]1N[C@]12N=C=C1C[C@]1(S)O2: 40.8, 24.0